C=CC(F)F with 6 partners: lowest computed barriers found (gas phase, no zero-point energy; relative to separate molecules; ±0.5 kcal/mol)

- hydrogen cyanide → N=CCC=C(F)F (barrier 42.3 kcal/mol, reaction energy -5.5 kcal/mol)
- hydrogen sulfide → CC(S)C(F)F (barrier 49.6 kcal/mol, reaction energy -24.2 kcal/mol)
- methanethiol → CSCCC(F)F (barrier 46.7 kcal/mol, reaction energy -25.7 kcal/mol)
- boron trifluoride → FB(F)CC(F)C(F)F (barrier 39.9 kcal/mol, reaction energy +16.0 kcal/mol)
- phosphaethene → CPCC=C(F)F (barrier 20.6 kcal/mol, reaction energy -26.6 kcal/mol)
- hydroxyborane → CC(BO)C(F)F (barrier 14.0 kcal/mol, reaction energy -36.7 kcal/mol)